Easiest reactions found, calculated (gas phase, no zero-point energy; products apart, ions in contact; closed-shell steps only; from a machine-learned potential)

From CCC(C)C#C[SiH2]NC
  C=C.CC=C=C[SiH2]NC   ΔE 32.3 ± 0.7 kcal/mol   barrier 62.6 ± 0.7 kcal/mol  (loss of ethylene)
  CCC(C)C1=C[SiH2]NC1   ΔE -22.4 ± 0.6 kcal/mol   barrier 76.8 ± 2.1 kcal/mol
  CN[SiH2]C1=CCCC1C   ΔE -20.3 ± 0.6 kcal/mol   barrier 86.4 ± 0.6 kcal/mol


From C=NON1CC(NC)C=C1O
  C=[N+]=O.CNC1C=C(O)[N-]C1   ΔE 11.4 ± 2.1 kcal/mol   barrier 15.9 ± 2.1 kcal/mol  (dissociation)
  CN[C@H]1CN=C(O)[C@@H]1CN=O   ΔE -38.2 ± 0.8 kcal/mol   barrier 23.0 ± 0.8 kcal/mol  ([3,3] sigmatropic shift)
  C=[N+]([O-])N1CC(NC)C=C1O   ΔE -8.6 ± 0.8 kcal/mol   barrier 26.4 ± 2.1 kcal/mol  ([1,2] shift of a group)
  CN=O.CNC1C=NC(O)=C1   ΔE -6.8 ± 0.8 kcal/mol   barrier 34.3 ± 0.8 kcal/mol
  C=N.C=NON1CC=CC1O   ΔE 23.0 ± 0.8 kcal/mol   barrier 59.1 ± 0.8 kcal/mol


From CCC1=C2CC2S1
  CCC#CCC=S   ΔE -35.5 ± 0.5 kcal/mol   barrier 10.0 ± 2.1 kcal/mol
  CCC(=S)C1=CC1   ΔE -21.6 ± 0.5 kcal/mol   barrier 24.8 ± 0.5 kcal/mol  (ring opening)


From CC(=O)C/C(F)=[O+]/C(C)(C)C
  CC(=[OH+])/C=C(/F)OC(C)(C)C   ΔE -8.8 ± 0.8 kcal/mol   barrier 74.2 ± 0.8 kcal/mol  ([1,3] hydrogen shift)


From N#COCN
  C=N.N=C=O   ΔE -2.2 ± 0.3 kcal/mol   barrier 13.7 ± 0.4 kcal/mol  (loss of isocyanic acid)
  NCN=C=O   ΔE -20.3 ± 0.3 kcal/mol   barrier 27.6 ± 0.4 kcal/mol  ([1,3] shift of a group)
  C=N.N#CO   ΔE 22.4 ± 0.3 kcal/mol   barrier 31.6 ± 0.4 kcal/mol


From N[C@H]1C[C@@H]2CO[C@@H]21
  C=CCC(N)C=O   ΔE -24.7 ± 0.5 kcal/mol   barrier 50.3 ± 0.5 kcal/mol
  NC1=CC(CO)C1   ΔE -15.3 ± 0.5 kcal/mol   barrier 64.5 ± 0.5 kcal/mol
  C=O.NC1C=CC1   ΔE 13.7 ± 0.5 kcal/mol   barrier 64.7 ± 2.2 kcal/mol  (retro-[2+2] cycloaddition)
  C1=C[C@@H]2CO[C@H]12.N   ΔE 20.9 ± 0.5 kcal/mol   barrier 70.5 ± 0.5 kcal/mol  (loss of ammonia)